Reactions found by calculation (gas phase, no zero-point energy; reactants and products apart; closed-shell steps only; machine-learned potential)

C[C@@:1]12[C@H](Br)N1[PH:2]2.O=[C:3]1P2CN2[N:4]1CCO>>C[C@@:1]12[C@H](Br)N1[PH:2][N:4](CCO)N1CP1[C:3]2=O
broken C1-P2, C3-N4; formed C1-C3, P2-N4
Ea = 39.2 ± 1.1 kcal/mol, ΔE -25.5 ± 1.1 kcal/mol

* * *

C/[CH:3]=N/[SH:4].Cl[C@@]12C[C@@H]1[CH:1]=[N:2]2>>C[C@@H:3](N=[S:4])[C@H:1]1[C@H]2C[C@@]2(Cl)[NH:2]1
broken S4-H5; formed C1-C3, N2-H5
Ea = 18.6 ± 0.8 kcal/mol, ΔE -15.9 ± 2.1 kcal/mol

C/C=N/[SH:3].Cl[C@@]12C[C@@H]1[CH:1]=[N:2]2>>C/C=N/[S:3][C@H:1]1[C@H]2C[C@@]2(Cl)[NH:2]1
broken S3-H4; formed C1-S3, N2-H4
Ea = 23.0 ± 0.7 kcal/mol, ΔE -33.5 ± 0.7 kcal/mol

* * *

CNC(CSC(=[O:1])[SH:2])OC>>CNC(CSC([OH:1])=[S:2])OC
broken S2-H3; formed O1-H3
Ea = 33.0 ± 0.7 kcal/mol, ΔE +6.1 ± 0.7 kcal/mol

CNC(C[S:1][C:2](=O)[SH:3])OC>>CNC(C[SH:1])OC.O=[C:2]=[S:3]
broken S1-C2, S3-H4; formed S1-H4
Ea = 35.5 ± 0.7 kcal/mol, ΔE -2.6 ± 0.7 kcal/mol

COC(CS[C:2](=O)[SH:3])[NH:1]C>>COC1CS[C:2](=O)[N:1]1C.[SH2:3]
broken N1-H4, C2-S3; formed N1-C2, S3-H4
Ea = 37.1 ± 0.8 kcal/mol, ΔE -6.0 ± 0.7 kcal/mol

C[NH:1][CH:2](CSC(=O)S)[O:3]C>>C/[N:1]=[CH:2]/CSC(=O)S.C[OH:3]
broken N1-H4, C2-O3; formed O3-H4
Ea = 59.4 ± 0.7 kcal/mol, ΔE +14.9 ± 0.7 kcal/mol

CN[CH:1](OC)[CH2:2][S:3]C(S)=[O:4]>>CN[C:1](OC)=[CH2:2].SC(=[S:3])[OH:4]
broken C1-H5, C2-S3; formed O4-H5
Ea = 64.5 ± 0.7 kcal/mol, ΔE +25.1 ± 0.7 kcal/mol

CNC(OC)[CH2:1][S:2]C(S)=[O:3]>>CNC(OC)[CH2:1][O:3]C(S)=[S:2]
broken C1-S2; formed C1-O3
Ea = 65.1 ± 0.7 kcal/mol, ΔE +16.2 ± 0.7 kcal/mol

* * *

OC[C@]1(F)[C@@H](Cl)P[NH:1][N:2]1[PH2:3]>>OC[C@](F)([C@@H](Cl)P[NH2:1])[N:2]=[PH:3]
broken N1-N2, P3-H4; formed N1-H4
Ea = 50.8 ± 0.7 kcal/mol, ΔE -12.7 ± 0.7 kcal/mol

OC[C@]1(F)[C@@H](Cl)[PH:1]N[N:2]1P>>OCC1(F)C(Cl)[P-:1]N[NH+:2]1P
broken P1-H3; formed N2-H3
Ea = 52.1 ± 0.7 kcal/mol, ΔE +44.9 ± 0.7 kcal/mol

* * *

C[C@@H]1C[C@@:1]2(C[SiH3])C1=C(Cl)[CH2:2]2>>CC1C[C:1](C[SiH3])=C1C(Cl)=[CH2:2]
broken C1-C2
Ea = 26.5 ± 0.7 kcal/mol, ΔE -31.3 ± 0.7 kcal/mol

C[C@@H]1[CH2:1][C@:2]2(C[SiH3])[CH2:3]C(Cl)=[C:4]12>>C[C@@H]1[CH2:1][C@:4]12C(Cl)=[CH:3][C@@H:2]2C[SiH3]
broken C1-C2, C3-H5; formed C1-C4, C2-H5
Ea = 73.1 ± 0.7 kcal/mol, ΔE -16.1 ± 0.7 kcal/mol

* * *

C[C:1](C#[C:3]Br)(C1CCC1)[Br:2]>>C[C:1](=C=[C:3](Br)[Br:2])C1CCC1
broken C1-Br2; formed Br2-C3
Ea = 44.4 ± 2.1 kcal/mol, ΔE -3.3 ± 0.7 kcal/mol

BrC#C[C:2](C1CCC1)([CH3:1])[Br:3]>>BrC#C[C:2](C1CCC1)=[CH2:1].[BrH:3]
broken C1-H4, C2-Br3; formed Br3-H4
Ea = 44.6 ± 0.7 kcal/mol, ΔE +19.6 ± 0.8 kcal/mol

BrC#[C:3][C:2](Br)(C1CCC1)[CH3:1]>>BrC#[CH:3].Br[C:2](C1CCC1)=[CH2:1]
broken C1-H4, C2-C3; formed C3-H4
Ea = 104.1 ± 0.7 kcal/mol, ΔE +28.9 ± 0.7 kcal/mol